Calculated reactions (electronic energies, gas phase; relative to separate molecules)

# CC#CC(C=S)OC
1. COc1csc(C)c1; activation energy 1.57 ± 0.02 eV
2. COC1=C=C(C)SC1; activation energy 1.69 ± 0.02 eV
3. C=O.CC#C/C=C/S; activation energy 1.72 ± 0.02 eV
4. C=C=C1[C@H](OC)[C@@H]1S; activation energy 1.97 ± 0.03 eV
5. C=O.CC=C=CC=S; activation energy 1.99 ± 0.02 eV
6. CC#C/C(=C\S)OC; activation energy 2.53 ± 0.02 eV

* * *

# CB(O)C(C)=O.CC1=CN2CN12
1. CC(=O)[B-](C)(O)[N+]1=CC(C)=NC1; activation energy 0.44 ± 0.09 eV

* * *

# C=CCC(F)(Cl)NO
1. C=CC/C(F)=N/O.Cl; activation energy 1.43 ± 0.02 eV
2. C=CC/C(F)=N\O.Cl; activation energy 1.57 ± 0.02 eV
3. C=CC/C(Cl)=N/O.F; activation energy 2.06 ± 0.02 eV
4. C=CC/C(Cl)=N\O.F; activation energy 2.26 ± 0.03 eV
5. C[C@H]1C[C@@](F)(Cl)NO1; activation energy 2.39 ± 0.02 eV
6. C=CCC(O)(F)NCl; activation energy 2.44 ± 0.02 eV
7. FC1(Cl)CCCON1; activation energy 2.94 ± 0.03 eV

* * *

# NP(C=C=NS)/N=C/S
1. NP(C=C=NS)NC=S; activation energy 0.68 ± 0.03 eV
2. C#CN(S)C(S)/N=P/N; activation energy 1.63 ± 0.03 eV
3. NP(CC#[N+][S-])/N=C/S; activation energy 2.00 ± 0.03 eV
4. C#CNS.N=P/N=C/S; activation energy 2.03 ± 0.03 eV

* * *

# COC(=O)/C=C/CC(C)=O.[CH2-][S+](C)C
1. CO/C([O-])=C/C(CC(C)=O)C[S+](C)C; activation energy 0.55 ± 0.04 eV

* * *

# CC(C)C(C)OC1=CC1
1. C=C[C]OC(C)C(C)C; activation energy 1.26 ± 0.02 eV
2. C=CC(C)C.O=C1CC1; activation energy 1.98 ± 0.02 eV
3. C1=CC=1.CC(C)C(C)O; activation energy 4.59 ± 0.02 eV